Calculated barriers (gas phase, no zero-point energy; closed-shell steps only; from a machine-learned potential, ±0.6 kcal/mol)

Reactions of CC1=C(S)C(N)OC1
→ C/C(CO)=C(\S)C=N: activation energy 56 kcal/mol
→ Cc1cocc1S.N: activation energy 62 kcal/mol  (loss of ammonia)
→ C[C@H]1CO[C@@H]2N[C@]12S: activation energy 78 kcal/mol
→ C/C(=C\S)COC=N: activation energy 80 kcal/mol

* * *

Reactions of CC1SCCNC1=S
→ CC1SCCN=C1S: activation energy 37 kcal/mol  ([1,3] hydrogen shift)
→ C=CSC(C)C(=N)S: activation energy 67 kcal/mol
→ C/C=C(/S)NCC=S: activation energy 68 kcal/mol
→ S=C1CCSCCN1: activation energy 100 kcal/mol
→ C=NC(=S)C(C)SC: activation energy 112 kcal/mol

* * *

Reactions of CCN(C)C#CC(=O)O
→ C=C.CN=C=CC(=O)O: activation energy 48 kcal/mol  (loss of ethylene)
→ CCN1CC1=C=C(O)O: activation energy 73 kcal/mol